Calculated relative energies of isomers, kcal/mol (electronic energies, gas phase; best shapes found)

isomer,energy
C/C=C(C)\C(=C/N)COC,0
C/C=C(C)\C(=C/OC)CN,5 ± 1
C/C=C(C)\C(COC)=N/C,6 ± 1
C=C/C(C)=C(/CN)COC,8 ± 1
C/C=C(/C)C1(COC)CN1,16 ± 1
C=[NH+][C-](COC)/C(C)=C\C,34 ± 1

isomer,energy
C/C=C1/OC=CC1C,0
C=CC(C)C(C)=C=O,6 ± 1
CC#COC/C=C/C,43 ± 1

isomer,energy
C/C=C(/C#N)CC=O,0
C/C=C1\CC(=O)C1=N,17 ± 1
C/C=C(C#[NH+])\C=C\[O-],60 ± 2

isomer,energy
C=CC(C)CC(=O)O,0
CC(=O)O[C@@H]1C[C@H]1C,15 ± 1
C=C(O)O[C@@H]1C[C@H]1C,40 ± 1

isomer,energy
CC1(C)SC1(C)CO,0
CC(=S)C(C)(C)CO,1 ± 1
C/C(=C\O)C(C)(C)S,3 ± 1
C=C(C)C(C)(S)CO,6 ± 1
C=C(CO)C(C)(C)S,8 ± 1
CC(C)(S)C1(C)CO1,14 ± 1

isomer,energy
CC1=NC(N)C=CN1,0
C=C1NC=CC(N)N1,13 ± 1
C=CN/C(C)=N\C=N,19 ± 1
CC1=NC[C@@H]2[C@H](N)N12,20 ± 1

isomer,energy
N=C(N)C1(F)OC1=O,0
Nc1[nH]oc(=O)c1F,9 ± 1
Nc1noc(O)c1F,12 ± 1
N/C(=N/O)C(F)=C=O,37 ± 1
N=C1[NH2+]OC([O-])=C1F,42 ± 1

isomer,energy
CC(=O)OC1CCC(=O)C1,0
C=C1C[C@@H]2CO[C@](C)(O1)O2,26 ± 1
C=C1C=CCOC(C)(O)O1,36 ± 1
C=C(O)CC1COC(=C)O1,44 ± 1
C=C(C)OC1(C)OC=CO1,47 ± 1
C=C1CC(CO)OC(=C)O1,48 ± 1
C=C1CC(O)COC(=C)O1,49 ± 1
C#CC[C@@H]1CO[C@](C)(O)O1,50 ± 1
C=C1C[C-]2COC(C)(O1)[OH+]2,107 ± 1

isomer,energy
C=C[Si](C)(F)C(=C)SC,0
C=C(F)[Si]1(C)CCCS1,11 ± 1
C=C[Si](C)(SC)C(=C)F,31 ± 1
CS[Si@@]1(C)[C@H]2C[C@]1(F)C2,49 ± 1

isomer,energy
CC/C=N/NN,0
C/C=C/NNN,10 ± 1
CC/[C-]=N/[NH2+]N,52 ± 1